Calculated reactions, lowest barriers found (gas phase, electronic energies; products apart; closed-shell steps only; machine-learned potential)

CSC(C)F
1. C=CSC.F; ΔE = 14.2 ± 0.3 kcal/mol; barrier 54.6 ± 0.3 kcal/mol
2. C=CF.CS; ΔE = 27.0 ± 0.3 kcal/mol; barrier 75.9 ± 2.0 kcal/mol
3. CSCCF; ΔE = 3.9 ± 0.3 kcal/mol; barrier 82.3 ± 0.5 kcal/mol


CCCC(F)C(C)(C)C
1. CC/C=C/C(C)(C)C.F; ΔE = 14.6 ± 0.6 kcal/mol; barrier 58.6 ± 0.6 kcal/mol
2. C=C(C)C.CCCCF; ΔE = 25.9 ± 0.6 kcal/mol; barrier 114.9 ± 0.6 kcal/mol